Calculated reactions and barriers (electronic energies, gas phase; products apart; ±2 kJ/mol)

reactant: CC(=[CH2:1])[CH2:2][O:3]/C=[CH:4]/Cl
product: CC([CH2:1][CH:4](Cl)C=[O:3])=[CH2:2]
bonds: broken C2–O3; formed C1–C4
barrier: 137 kJ/mol
reaction energy: -80 kJ/mol

reactant: CCC(=[CH2:1])[CH2:2][O:3]/C=[CH:4]\S
product: CCC([CH2:1][CH:4](S)C=[O:3])=[CH2:2]
bonds: broken C2–O3; formed C1–C4
barrier: 137 kJ/mol
reaction energy: -64 kJ/mol

reactant: CC[C:2](CO/[CH:3]=C\[SH:4])=[CH2:1]
product: CC[C@@H:2]1CO[C@@H:3](C=[S:4])[CH2:1]1
bonds: broken S4–H5; formed C1–C3, C2–H5
barrier: 179 kJ/mol
reaction energy: -61 kJ/mol

reactant: CC#CC(=[CH2:1])[CH2:2][O:3]C=[CH2:4]
product: CC#CC([CH2:1][CH2:4]C=[O:3])=[CH2:2]
bonds: broken C2–O3; formed C1–C4
barrier: 149 kJ/mol
reaction energy: -75 kJ/mol

reactant: C[C:4]#CC(CO[CH:2]=[CH2:3])=[CH2:1]
product: C[C:4]1=C=C2CO[CH:2]([CH2:1]2)[CH2:3]1
bonds: formed C1–C2, C3–C4
barrier: 211 kJ/mol
reaction energy: 28 kJ/mol

reactant: C=C(C#CC)C[O:1][CH:2]=[CH2:3]
product: C=C(C#CC)C[OH:1].[CH:2]#[CH:3]
bonds: broken O1–C2, C3–H4; formed O1–H4
barrier: 346 kJ/mol
reaction energy: 142 kJ/mol